Calculated reaction energies (electronic energies, gas phase; products apart; closed-shell steps only; from a machine-learned potential, ±0.7 kcal/mol)

From CCNOC(CC)CCN

| product | reaction energy (kcal/mol) |
|---|---|
| CC=N.CCC(O)CCN | -21.1 |
| C=CC(CC)ONCC.N | 15.6 |
| CCC(CCN)OCNC | -26.7 |